Calculated relative energies of isomers, kcal/mol (electronic energies, gas phase; best shapes found; machine-learned potential, ±0.6 kcal/mol)

| isomer | energy |
|---|---|
| CC[C@H](O)[C@](N)(C=O)CF | 0 |
| CC[C@H](O)[C@]1(CF)N[C@@H]1O | 15 |
| CC[C@H](O)[C@]([NH3+])(C=O)[CH-]F | 71 |

| isomer | energy |
|---|---|
| C=C1CC=C(S)C1(C)F | 0 |
| C=C1CC(S)=CC1(C)F | 0 |
| C=C1CC=[S+][CH-]C1(C)F | 31 |
| C=C1C[C@H]2S[C@@H]2[C@@]1(C)F | 53 |

| isomer | energy |
|---|---|
| CC1=C(C)C(=O)C(N)N1 | 0 |
| CC1=NCOC(N)=C1C | 10 |
| CC1=C(N)OC=NC1C | 14 |
| CC1=[NH+]C([O-])C(N)=C1C | 27 |
| CC1=C(C)[C@]2(N)O[C@@H]2N1 | 27 |

| isomer | energy |
|---|---|
| C/C(S)=N\CC(N)=C=O | 0 |
| C=NC(C)(S)OC#CN | 40 |
| C=[NH+]C(C)([S-])OC#CN | 61 |